Isomers, calculated energies in eV (electronic energies, gas phase; best shapes found; ±0.019 eV)

| isomer | energy |
|---|---|
| C=C(C)/C=C/COC | 0.00 |
| C/C=C/C=C/COC | 0.02 |
| C=CC/C=C/COC | 0.32 |
| COC/C=C/C1CC1 | 0.55 |

| isomer | energy |
|---|---|
| CC#C/C=C/C=C/N | 0.00 |
| CC#C/C=C/CC=N | 0.21 |
| CC#C[C@@H]1C=C[C@H]1N | 0.82 |
| C=C=C=CC/C=C/N | 0.83 |